Calculated start, saddle point and product (gas phase, no zero-point energy; machine-learned potential, ±3 kJ/mol)

C#CC(CC)NC(C)C → CCC1[C-]=C[NH+]1C(C)C (ring closure (ring of 4))

Start (Å)
C 1.5 2.8 1.3
C 0.9 1.9 0.9
C 0.1 0.7 0.5
C -1.3 1.2 -0.0
C -2.1 1.9 1.0
N 0.8 -0.1 -0.5
C 0.3 -1.4 -0.7
C 0.8 -2.3 0.5
C 0.8 -1.9 -2.0
H 2.1 3.6 1.6
H -0.1 0.1 1.4
H -1.1 1.9 -0.9
H -1.8 0.4 -0.4
H -1.6 2.8 1.4
H -3.1 2.2 0.6
H -2.3 1.2 1.9
H 0.9 0.4 -1.3
H -0.8 -1.5 -0.7
H 1.9 -2.4 0.4
H 0.6 -2.0 1.4
H 0.5 -3.3 0.3
H 0.4 -1.3 -2.8
H 0.5 -3.0 -2.2
H 1.9 -1.9 -2.0

Saddle point (Å), 233 kJ/mol above the start
C 1.6 1.4 0.4
C 0.6 1.8 1.1
C -0.4 0.8 0.6
C -1.7 1.3 -0.0
C -2.6 1.9 1.1
N 0.5 0.2 -0.5
C 0.6 -1.3 -0.6
C 1.0 -2.0 0.7
C 1.6 -1.6 -1.7
H 2.6 1.4 0.1
H -0.6 -0.0 1.3
H -1.5 2.1 -0.8
H -2.2 0.5 -0.5
H -2.1 2.7 1.6
H -3.5 2.3 0.7
H -2.8 1.2 1.8
H 0.3 0.6 -1.4
H -0.4 -1.7 -0.9
H 1.9 -1.5 1.0
H 0.3 -1.9 1.4
H 1.2 -3.0 0.5
H 1.3 -1.1 -2.7
H 1.7 -2.7 -1.9
H 2.6 -1.2 -1.5

Product (Å), +206 kJ/mol from the start
C 1.3 1.1 0.3
C 0.5 1.6 1.2
C -0.6 0.7 0.6
C -1.8 1.3 -0.1
C -2.7 1.9 1.0
N 0.4 0.1 -0.5
C 0.7 -1.3 -0.5
C 1.3 -1.8 0.8
C 1.7 -1.5 -1.7
H 2.4 1.2 -0.0
H -0.9 -0.2 1.2
H -1.4 2.1 -0.7
H -2.3 0.6 -0.7
H -2.1 2.6 1.6
H -3.5 2.5 0.5
H -3.1 1.2 1.6
H 0.2 0.5 -1.4
H -0.2 -1.8 -0.7
H 2.3 -1.4 1.0
H 0.7 -1.6 1.6
H 1.4 -2.9 0.7
H 1.3 -1.2 -2.6
H 1.9 -2.6 -1.8
H 2.6 -1.0 -1.5

Changing bonds at start, saddle and product (Å; atoms numbered as listed): C1–N6 3.45, 1.86, 1.52